Computed activation energies (electronic energies, gas phase; relative to separate molecules; machine-learned potential, ±0.9 kcal/mol)

From C[C@@H]1N2N[C@]12O.N=C=CC(S)Br
→ Br.CC1NNC1=O.N#C/C=C\S: barrier -5.0 kcal/mol

* * *

From CNC(S)CO.Cc1ocnc1C#N
→ CNC(CO)SC(=N)c1ncoc1C: barrier 50.1 kcal/mol
→ CN[C@@H](CO)S[C@@]1(C)OC=N[C@@H]1C#N: barrier 57.1 kcal/mol

* * *

From C#CC/C=C\C=N\Br
→ C#C/C=C/C=C\NBr: barrier 27.7 kcal/mol
→ BrNC1C=C=CC=C1: barrier 60.6 kcal/mol